Calculated reaction path (electronic energies, gas phase; machine-learned potential, ±0.5 kcal/mol)

S=C/C=C/C1CC1 → C1=CC(C2CC2)S1 (ring closure (ring of 4))

Reactant (Å):
S -0.982 2.384 2.800
C -0.264 2.469 1.343
C -0.097 1.392 0.379
C -0.708 0.200 0.479
C -0.551 -0.930 -0.449
C 0.665 -1.828 -0.310
C 0.504 -0.952 -1.515
H 0.146 3.426 1.027
H 0.534 1.610 -0.474
H -1.370 0.046 1.325
H -1.467 -1.458 -0.674
H 1.399 -1.534 0.425
H 0.516 -2.891 -0.420
H 1.159 -0.100 -1.599
H 0.248 -1.421 -2.452

Transition state (Å), 24.7 kcal/mol above it:
S -0.593 1.286 2.492
C 0.060 2.229 1.232
C 0.011 1.551 0.048
C -0.891 0.446 0.177
C -0.663 -0.881 -0.366
C 0.641 -1.574 0.023
C 0.461 -1.102 -1.369
H 0.436 3.231 1.386
H 0.563 1.774 -0.855
H -1.897 0.676 0.505
H -1.526 -1.522 -0.460
H 1.281 -1.000 0.675
H 0.577 -2.631 0.227
H 1.016 -0.236 -1.692
H 0.256 -1.832 -2.137

Product (Å), at 4.0 kcal/mol:
S -1.011 0.935 2.034
C 0.162 2.035 1.307
C 0.075 1.608 0.039
C -0.973 0.538 0.205
C -0.612 -0.875 -0.131
C 0.798 -1.351 0.040
C 0.242 -1.144 -1.342
H 0.729 2.809 1.799
H 0.573 1.943 -0.859
H -1.936 0.816 -0.224
H -1.390 -1.599 0.073
H 1.516 -0.631 0.403
H 0.945 -2.364 0.383
H 0.603 -0.291 -1.899
H 0.013 -2.012 -1.940

Changing bonds at start, saddle and product (Å; atoms numbered as listed): S1–C4 3.20, 2.48, 1.87